Easiest reactions found, calculated (gas phase, electronic energies; reactants and products apart; machine-learned potential)

S=CC1CCC[SiH2]1
  C1=CS[SiH2]CCC1   Ea = 24.7 ± 0.5 kcal/mol; ΔE = -15.8 ± 0.5 kcal/mol
  S/C=C1/CCC[SiH2]1   Ea = 51.9 ± 0.5 kcal/mol; ΔE = 1.5 ± 0.5 kcal/mol
  C1C[C@@H]2CS[Si@@H]2C1   Ea = 57.3 ± 0.6 kcal/mol; ΔE = -25.3 ± 0.5 kcal/mol
  [SiH3]CCCC=C=S   Ea = 63.3 ± 0.5 kcal/mol; ΔE = 25.2 ± 0.5 kcal/mol
  C1=C[SiH2]CC1.C=S   Ea = 65.1 ± 0.5 kcal/mol; ΔE = 28.5 ± 0.5 kcal/mol
  S[C@@H]1[C@H]2C[SiH2][C@@H]1C2   Ea = 78.0 ± 0.5 kcal/mol; ΔE = 12.6 ± 0.5 kcal/mol

---

CN1CC=CC1.O=c1ooc(=S)s1
  CN1C=C[C@@H]([C@@]2(O)OOC(=S)S2)C1   Ea = 39.0 ± 0.9 kcal/mol; ΔE = -11.2 ± 0.9 kcal/mol

---

CNCOC=O
  C=NC.O=CO   Ea = 22.9 ± 0.4 kcal/mol; ΔE = 16.0 ± 0.4 kcal/mol
  C=O.CNC=O   Ea = 48.2 ± 0.4 kcal/mol; ΔE = 16.3 ± 0.4 kcal/mol
  OC1CNCO1   Ea = 89.3 ± 0.4 kcal/mol; ΔE = 5.7 ± 0.4 kcal/mol

---

C=CNS.NOC1C=C1F
  NO[C@@H]1C[C@@]1(F)C/C=N/S   Ea = 19.1 ± 0.7 kcal/mol; ΔE = -55.0 ± 0.7 kcal/mol
  NO[C@@H]1[C@H](F)[C@H]1C/C=N/S   Ea = 24.2 ± 0.7 kcal/mol; ΔE = -51.3 ± 0.7 kcal/mol

---

C/C(F)=C/N.N=C[C@@H]1C[C@H]1F
  C[C@](F)(C=N)[C@@H](N)[C@@H]1C[C@H]1F   Ea = 28.2 ± 0.8 kcal/mol; ΔE = -20.7 ± 0.8 kcal/mol
  C=C(F)[C@@H](N)[C@@H](N)[C@@H]1C[C@H]1F   Ea = 34.2 ± 0.8 kcal/mol; ΔE = -13.6 ± 0.8 kcal/mol
  C[C@H](F)[C@@H](N)N/C=C1\C[C@H]1F   Ea = 47.1 ± 0.8 kcal/mol; ΔE = -5.7 ± 0.8 kcal/mol
  C=C(F)[C@@H](N)NC[C@@H]1C[C@H]1F   Ea = 49.4 ± 0.8 kcal/mol; ΔE = -7.1 ± 0.8 kcal/mol

---

C=C1N[C@@]2(C)C[C@@H]1O2
  C=C1[NH+]=C(C)CC1[O-]   Ea = 25.7 ± 0.6 kcal/mol; ΔE = 22.1 ± 0.6 kcal/mol
  C=C1N=C(C)CC1O   Ea = 56.1 ± 0.6 kcal/mol; ΔE = -27.0 ± 0.6 kcal/mol